Calculated reactions (gas phase, no zero-point energy; machine-learned potential, ±3 kJ/mol)

reactant: CCO/[N:1]=C/[C@@H:2]1[C@@H](N)C[C@@H:3]1[CH3:4]
product: CCO[NH:1]/C=[CH:2]\C(N)C[CH:3]=[CH2:4]
bonds: broken C2–C3, C4–H5; formed N1–H5
reaction energy: 57 kJ/mol
barrier: 199 kJ/mol

reactant: CCO/N=C/[C@H]1[C@@H](C)[CH2:1][C@@H:2]1[NH2:3]
product: CCO/N=C/C(C(C)[CH3:1])[CH:2]=[NH:3]
bonds: broken C1–C2, N3–H4; formed C1–H4
reaction energy: -24 kJ/mol
barrier: 381 kJ/mol